Computed barriers for different R in [R]C1CN1 with formic acid (addition) (electronic energies, gas phase; relative to separate molecules; lowest routes found; machine-learned potential, ±0.6 kcal/mol)

R = dihydroxyboryl: O=CO.OB(O)C1CN1 → OB(O)C1CN1C(O)O

barrier, reaction energy (kcal/mol)
R = tert-butyl, 33.4, -3.6
R = dihydroxyboryl, 40.4, 0.1
R = carboxy, 40.1, 1.3
R = isopropyl, 33.7, -2.7
R = hydroxy, 36.8, -1.9
R = cyclobutyl, 34.9, -3.4
R = bromo, 38.2, -1.5
R = H, 34.3, -3.3
R = cyclopropyl, 35.2, -2.0
R = trifluoromethyl, 40.8, -1.4
R = amino, 35.2, -2.8
R = chloromethyl, 38.1, -2.8